Calculated reactions, lowest barriers found (electronic energies, gas phase; from a machine-learned potential)

reaction, reaction energy, barrier (kcal/mol)
CNC1CS1 >> C/N=C/CS  -2 ± 1  24 ± 1
CNC1CS1 >> CN/C=C/S  1 ± 1  43 ± 1
CNC1CS1 >> CNCC=S  7 ± 1  44 ± 1
CNC1CS1 >> C=C(S)NC  -1 ± 1  63 ± 2
CNC1CS1 >> C/N=C/SC  -4 ± 1  102 ± 1